Computed activation energies (electronic energies, gas phase; ±0.5 kcal/mol)

CC(F)C=C=CO

| product | barrier (kcal/mol) |
|---|---|
| CC(F)/C=C\C=O | 50.2 |
| C=CC=C=CO.F | 61.0 |
| C#CCO.C=CF | 65.1 |
| CC=C=C=CO.F | 72.4 |
| C#C/C=C(\C)F.O | 75.4 |
| C#C/C=C(/C)F.O | 78.5 |